Calculated barriers (electronic energies, gas phase; relative to separate molecules; closed-shell steps only; from a machine-learned potential)

Start: C=N[SiH](C)O/C=C\C

| product | barrier (kcal/mol) |
|---|---|
| C=C[C@@H]1CN[Si@H](C)O1 | 43 ± 1 |
| C=N[Si-](C)/[O+]=C/CC | 65 ± 2 |
| CC1CN=[Si](C)OC1 | 65 ± 1 |

Start: N=C1CCCC(N)(NCS)C1

| product | barrier (kcal/mol) |
|---|---|
| N=C1CCCC(N)([NH2+]C[S-])C1 | 30 ± 1 |
| N.N=C1CCC/C(=N/CS)C1 | 63 ± 1 |
| CCCC(=N)C/C(N)=N/CS | 84 ± 1 |
| CCCC(=N)C/C(N)=N\CS | 92 ± 1 |
| CCCC(=N)CC(=N)NCS | 101 ± 1 |

Start: O=C1CN=C1F.SC1=CON1Cl

| product | barrier (kcal/mol) |
|---|---|
| O=C1CN[C@@]1(F)[C@H]1ON(Cl)C1=S | 9 ± 1 |
| O[C@@]1([C@@H]2ON(Cl)C2=S)CN=C1F | 18 ± 1 |

Start: C/C(SC(=O)F)=C(/N)Br

| product | barrier (kcal/mol) |
|---|---|
| C[C@@]1(C(=N)Br)S[C@@]1(O)F | 34 ± 1 |
| Cc1sc(=O)[nH]c1Br.F | 35 ± 1 |
| C/C(S)=C(\Br)NC(=O)F | 38 ± 1 |
| Br.CC(=C=N)SC(=O)F | 42 ± 1 |
| CC1=C(Br)NC(O)(F)S1 | 43 ± 1 |
| CC(=S)C(=N)Br.O=CF | 55 ± 1 |
| C/C(OC(F)=S)=C(/N)Br | 65 ± 1 |

Start: C=C(C)C(=C)C(O)O[SiH3]

| product | barrier (kcal/mol) |
|---|---|
| CC1=C(C(O)O[SiH3])CC1 | 46 ± 1 |
| C=C(C)C(=C)C=O.O[SiH3] | 47 ± 1 |
| CC(C)=C1C[SiH2]OC1O | 50 ± 1 |
| C=C1[C@H](C)C[SiH2]O[C@@H]1O | 52 ± 1 |
| CC1=C(C)C(O)O[SiH2]C1 | 54 ± 2 |
| C=C1C(O)O[SiH2]C1(C)C | 57 ± 1 |
| C=C1[C@@H](O[SiH3])OC[C@@H]1C | 80 ± 1 |

Start: C=CCCC(F)(F)[SiH2]CCO

| product | barrier (kcal/mol) |
|---|---|
| C=CCCC(F)(F)[SiH2]C=C.O | 64 ± 1 |
| OCC[SiH2]C(F)(F)CC1CC1 | 77 ± 2 |
| C=CCCC(F)(F)[SiH2]C.C=O | 90 ± 1 |

Start: OCCC1=C[CH+]C=CC1CO

| product | barrier (kcal/mol) |
|---|---|
| OCCC1=CC(CO)C=C[CH+]1 | 18 ± 1 |
| OCCC1=CCC=CC1C=[OH+] | 43 ± 1 |
| OCC[C@@]12C=CC[CH+][C@@H]1CO2 | 62 ± 1 |

Start: C#CC(Cl)(NC)OCCl

| product | barrier (kcal/mol) |
|---|---|
| C#C/C(=N\C)OCCl.Cl | 12 ± 1 |
| ClCOC1=C(Cl)CCN1 | 60 ± 1 |